Isomers by computed energy, kcal/mol (gas phase, electronic energies; best shapes found)

| isomer | energy |
|---|---|
| N#CC1=C(S)CCC1 | 0.0 |
| N#C[C@@]12CCC[C@@H]1S2 | 3.0 ± 0.6 |
| N#CC1CCCC1=S | 5.1 ± 0.6 |
| N=C=C1CCCC1=S | 21.6 ± 0.6 |

| isomer | energy |
|---|---|
| CC=C=C1CC[SiH2]N1C | 0.0 |
| C=N[SiH2]CCC#CCC | 16.0 ± 0.6 |
| C=CC#CN(C)[SiH2]CC | 19.8 ± 0.7 |
| C/C=[C-]\C1=CC[SiH2][NH+]1C | 56.2 ± 0.6 |

| isomer | energy |
|---|---|
| C[C@@H](Cl)C[C@@](C)(F)CCN | 0.0 |
| C[C@@H](Cl)[C@@](C)(CF)CCN | 5.3 ± 0.7 |
| C[C@H](CCN)[C@@](C)(Cl)CF | 7.3 ± 0.7 |

| isomer | energy |
|---|---|
| C=C1C(=O)CC1CBr | 0.0 |
| C=C=C1CCC(Br)O1 | 15.4 ± 0.6 |
| C=C=C1CC(Br)CO1 | 16.4 ± 0.6 |
| C=CC1=CC(CBr)O1 | 19.3 ± 0.6 |
| C=C=C1CC(CBr)O1 | 31.9 ± 0.6 |
| C=C[C-]1CC(CBr)=[O+]1 | 55.4 ± 2.1 |